Addition: 6 computed examples (electronic energies, gas phase; relative to separate molecules; closed-shell steps only; ±3 kJ/mol)

(barrier, reaction energy; kJ/mol)
C/C=C\c1ccc(Cl)cc1.F | C/C=C\C1=C[C@@H](F)[C@H](Cl)C=C1 | 274 | +90
C=C(C)O.c1cc[nH]c1 | CC(=O)CC1C=CNC1 | 154 | -37
C=C/C=C/OC.CC(=O)O | C/C=C\C(CC(=O)O)OC | 199 | -73
C=C/C=C/CCO.P | OCCC/C=C\CP | 161 | -79
C=C(C)c1ccc(N)cc1.S | CC(CS)c1ccc(N)cc1 | 221 | -77
C=C(C)CCl.C=P | C/C(=C/Cl)CCP | 87 | -105